Calculated relative energies of isomers, kcal/mol (electronic energies, gas phase; best shapes found)

Brc1ccncn1 < [C-]#[N+]/C=C\C(=N)Br < BrC1=N[C]NC=C1 < BrC1=C=CNC=N1 < BrC1=C=CN=CN1 < BrC1=N[C]N=CC1
0.0, 44.9 ± 0.5, 47.8 ± 0.5, 56.7 ± 0.5, 57.4 ± 0.5, 77.1 ± 0.5

O=NOc1ccncn1 < O=[N+]([O-])c1ccncn1 < O=NOC1C=C=NC=N1
0.0, 7.2 ± 0.6, 70.6 ± 0.6

CC(=N)[C@@H]1CC[C@H](C(C)=O)C1 < C=C1O[C@@](C)(N)[C@@H]2CC[C@H]1C2 < C=C(O)[C@H]1CC[C@@H](C(C)=N)C1
0.0, 3.8 ± 0.8, 12.9 ± 0.8

OCC1CNC(=S)C1=S < OCC1CN=C(S)C1=S < NCC1COC(=S)C1=S < S=C1NC[C@@H]2COS[C@@H]12 < S=C1[C@@H]2CN[C@@]1(S)OC2 < N=CC(CO)C(=S)C=S < SC1=C2SOCC2CN1 < C=NC(=S)C(=S)CCO < OCC1=C([S-])C(=S)[NH2+]C1
0.0, 5.8 ± 0.7, 10.0 ± 0.6, 17.7 ± 0.6, 19.9 ± 0.6, 27.4 ± 0.7, 27.4 ± 0.6, 28.1 ± 0.6, 37.8 ± 0.7

C[Si](C)(C)c1ccncn1 < C[Si]1(C)CC12C=CNC=N2 < C[Si](C)(C)c1ccn[c-][nH+]1 < C[Si](C)(C)C1=NC=N[C]C1
0.0, 44.1 ± 0.7, 47.8 ± 0.7, 70.6 ± 0.7

COC1CCPC1 < C=CC(CP)OC < CO[C@@H]1C[C@H]1CP
0.0, 22.3 ± 0.5, 29.4 ± 0.5

CS[C@@H]1CCS[C@@H]1O < CSCCCSC=O < CSC(C=O)CCS
0.0, 4.1 ± 0.6, 9.2 ± 0.6

C[Si](C)(C)c1ccnc(Br)n1 < C[Si](C)(C)C1=C=CNC(Br)=N1 < C[Si](C)(C)C1=NC(Br)=N[C]C1
0.0, 59.7 ± 0.8, 71.6 ± 0.8

O=C=C[C@@H]1OCC[C@H]1O < O[C@@H]1C=C2OCC[C@@H]1O2 < C#COCCC(O)C=O < O=CC1CCO[C]CO1
0.0, 32.8 ± 0.4, 37.4 ± 0.4, 57.3 ± 0.4

CN1CNOC1CC#N < CN1CN2OC1CC2=N < CN(/C=C/C#N)CNO < CNCNO/C=C/C#N < CN1CNOC1C=C=N
0.0, 2.5 ± 0.6, 4.3 ± 0.6, 11.0 ± 0.6, 26.6 ± 0.6